Calculated relative energies of isomers, kJ/mol (gas phase, electronic energies; best shapes found; ±3 kJ/mol)

CC/N=C1\C=C(CC)OC1N < CCC#C/C(=N\CC)C(N)O < C/C=N\C(=C=CCC)C(N)O < C=NC(=C=C(C)CC)C(N)O
0, 114, 134, 141

---

C/C(N)=C1/CCC(C)(C)O1 < CC(=C=O)C(C)(C)CCN < CC#COC(C)(C)CCN
0, 56, 189